Easiest computed reactions found for C[Si](C)(C)C=O, by partner (electronic energies, gas phase; reactants and products apart; machine-learned potential, ±3 kJ/mol)

| partner | products | barrier (kJ/mol) | reaction energy (kJ/mol) |
|---|---|---|---|
| pyridine | C[Si](C)(C)C(=O)C1C=CCN=C1 | 188 | 14 |
| formic acid | C[Si](C)(C)OCO.[C-]#[O+] | 129 | -133 |
| imidazole | C[Si](C)(C)[C@H](O)[C@@H]1C=NC=N1 | 132 | -19 |
| ethanol | C.CCO[Si](C)(C)C=O | 175 | -110 |
| N,N-dimethylvinylamine | CC(C(=O)[Si](C)(C)C)N(C)C | 182 | -119 |
| formonitrile oxide | C[Si](C)(C)C1OC=NO1 | 40 | -166 |
| phosphaethene | CP[Si](C)(C)C.[C-]#[O+] | 78 | -169 |
| silane | C[Si](C)(C)CO[SiH3] | 128 | -194 |
| methanethiol | CSC(O)[Si](C)(C)C | 139 | -86 |